Computed reactions and barriers (gas phase, electronic energies; relative to the pair in contact; products in contact; machine-learned potential, ±1.8 kJ/mol)

C=[O+:2][CH3:3].CC(=O)CCC=C=[O:1] → C=[O:2].CC(=O)CCC=C=[O+:1][CH3:3] (substitution at carbon): broken O2–C3; formed O1–C3; reaction energy 56 kJ/mol, barrier 211 kJ/mol

CC(=O)CCC=C=[O:1].[CH2:2]=[O+:3][CH3:4] → CC(=O)CCC=C=[O+:1][CH:2]=[O:3].[CH4:4] (exchange): broken C2–H5, O3–C4; formed O1–C2, C4–H5; reaction energy 43 kJ/mol, barrier 298 kJ/mol

---

CC(C1CC1)=[C:1]=[O:2].[CH2:3]=[O+:4][CH3:5] → C/C(C1CC1)=[CH:1]/[O+:2]=[CH2:3].[O:4]=[CH2:5] (exchange): broken C3–O4, C5–H6; formed C1–H6, O2–C3; reaction energy 6 kJ/mol, barrier 83 kJ/mol

CC(C1CC1)=[C:1]=[O:2].[O+](=[CH2:3])[CH3:4] → C/C(C1CC1)=[CH:1]/[O:2][CH2:3][O+]=[CH2:4] (addition): broken C4–H5; formed C1–H5, O2–C3; reaction energy -14 kJ/mol, barrier 108 kJ/mol

CC(=[C:1]=[O:2])[CH:3]1[CH2:4][CH2:5]1.C[O+]=[CH2:6] → CO[CH2:6]/[O+:2]=[CH:1]\C(C)=[CH:3]/[CH:4]=[CH2:5] (two become one): broken C3–C5, C4–H7; formed C1–H7, O2–C6; reaction energy -128 kJ/mol, barrier 181 kJ/mol

C[C:1](=C=[O:2])[CH:3]1[CH2:4][CH2:5]1.C[O+]=[CH2:6] → CO[CH2:6][O+:2](C#[C:1]C)[CH2:4][CH:3]=[CH2:5] (two become one): broken C1–C3, C4–C5; formed O2–C4, O2–C6; reaction energy 121 kJ/mol, barrier 223 kJ/mol

---

C=[O+:2][CH3:3].CC(=C=[O:1])C=O → C=[O:2].CC(=C=[O+:1][CH3:3])C=O (substitution at carbon): broken O2–C3; formed O1–C3; reaction energy 61 kJ/mol, barrier 217 kJ/mol

C(C([CH3:1])=[C:2]=[O:3])=[O:4].C[O+]=[CH2:5] → CO[CH2:5][O:3][C:2]1=C(C=[OH+:4])[CH2:1]1 (two become one): broken C1–H6; formed C1–C2, O3–C5, O4–H6; reaction energy 19 kJ/mol, barrier 221 kJ/mol

---

C[C:3]#[C:2]CC=[C:1]=O.[O-]N=[O:4] → C[C:3]1=[C:2]([O:4]N=O)CC=[C:1]1[O-] (two become one): formed C1–C3, C2–O4; reaction energy -88 kJ/mol, barrier 104 kJ/mol